Retro-[2+2] cycloaddition: 10 computed examples (gas phase, electronic energies; closed-shell steps only; from a machine-learned potential)

(barrier; kJ/mol)
C[C@]12CCC[C@@]1(Cl)CC2 | C=C.CC1=C(Cl)CCC1 | 285 ± 9
CC(=O)N1CCN1 | C=N.C=NC(C)=O | 207 ± 9
O=C=C(F)OC1=NCC1 | C=C.N#COC(F)=C=O | 255 ± 9
C[C@]1(O)[C@H](O)OC1(O)O | C/C(O)=C\O.O=C(O)O | 195 ± 2
C=CC(Cl)C1(Cl)SCS1 | C=CC(Cl)C(=S)Cl.C=S | 217 ± 9
S=CC1CN=N1 | C=CC=S.N#N | 66 ± 9
C[C@H](C#N)N(C)[C@H]1CCO1 | C=C.CC(C#N)N(C)C=O | 203 ± 3
SC1C=NO1 | C#N.O=CS | 153 ± 9
C[C@H](C#N)N(C)[C@H]1CCO1 | C=CN(C)C(C)C#N.C=O | 185 ± 3
O=C=C1C(=S)OC12NO2 | O=C=C=C1NO1.O=C=S | 129 ± 3